Computed reactant, transition state and product (electronic energies, gas phase; from a machine-learned potential, ±3 kJ/mol)

CC(Br)c1cccs1.O=[N+]=O → C[C@H](Br)C1=[S+][C@@H](ON=O)C=C1 (addition)

Reactant (Å):
C 1.5 -1.7 0.9
C 1.2 -1.0 -0.4
Br 2.5 0.4 -0.8
C -0.2 -0.4 -0.4
C -1.2 -0.5 -1.3
C -2.4 0.2 -1.0
C -2.3 0.9 0.2
S -0.7 0.6 0.9
H 1.5 -0.9 1.7
H 2.5 -2.1 0.9
H 0.8 -2.4 1.1
H 1.2 -1.7 -1.2
H -1.1 -1.2 -2.2
H -3.3 0.1 -1.5
H -3.0 1.5 0.7
O -0.0 2.6 0.1
N 0.9 3.0 0.8
O 1.5 2.6 1.7

Transition state (Å), 7 kJ/mol above it:
C 1.5 -1.9 0.9
C 1.2 -1.0 -0.3
Br 2.6 0.4 -0.4
C -0.1 -0.4 -0.3
C -1.2 -0.5 -1.1
C -2.3 0.2 -0.8
C -2.2 1.0 0.3
S -0.6 0.7 1.0
H 1.5 -1.4 1.8
H 2.5 -2.4 0.8
H 0.8 -2.7 0.9
H 1.3 -1.6 -1.2
H -1.1 -1.2 -2.0
H -3.2 0.2 -1.4
H -2.8 1.6 0.8
O -0.4 2.9 -0.2
N 0.6 3.4 0.3
O 1.3 3.1 1.2

Product (Å), at -144 kJ/mol:
C 2.1 -1.8 0.8
C 1.4 -1.4 -0.5
Br 2.7 -0.4 -1.6
C 0.3 -0.4 -0.4
C -0.6 -0.2 -1.4
C -1.5 0.8 -1.1
C -1.4 1.3 0.3
S 0.1 0.5 1.0
H 2.5 -1.0 1.4
H 2.9 -2.5 0.6
H 1.4 -2.3 1.5
H 1.1 -2.3 -1.0
H -0.5 -0.7 -2.4
H -2.3 1.1 -1.8
H -2.3 0.9 0.9
O -1.4 2.7 0.3
N -2.3 3.3 1.5
O -2.9 2.5 2.1

Changing bonds at start, saddle and product (Å; atoms numbered as listed): C7-O16 2.86, 2.66, 1.37


NC1SCCOC1=O → N=CC(=O)OCCS

Reactant (Å):
N 0.8 -0.5 -1.8
C 1.3 0.0 -0.5
S 0.6 1.6 0.0
C -1.1 1.0 0.3
C -1.1 -0.1 1.3
O -0.3 -1.2 0.9
C 1.0 -1.0 0.5
O 1.9 -1.8 0.9
H -0.2 -0.7 -1.7
H 0.9 0.2 -2.5
H 2.3 0.2 -0.6
H -1.6 1.9 0.7
H -1.5 0.8 -0.6
H -2.1 -0.5 1.4
H -0.7 0.2 2.3

Transition state (Å), 183 kJ/mol above it:
N 1.1 -0.3 -2.0
C 1.7 -0.5 -0.8
S -0.1 1.8 -0.2
C -1.5 1.0 0.6
C -1.1 -0.3 1.3
O -0.3 -1.0 0.4
C 1.0 -0.6 0.5
O 1.6 -0.6 1.5
H 0.2 0.2 -1.8
H 1.6 -0.2 -2.8
H 2.8 -0.8 -0.8
H -1.9 1.7 1.4
H -2.3 0.9 -0.1
H -2.0 -0.9 1.4
H -0.6 -0.2 2.2

Product (Å), at 31 kJ/mol:
N 1.5 -0.9 -2.1
C 1.8 -1.4 -0.9
S -1.2 2.7 -0.2
C -1.8 1.2 0.6
C -0.8 0.2 1.1
O -0.0 -0.2 -0.0
C 1.0 -1.0 0.3
O 1.3 -1.3 1.4
H -0.5 2.0 -1.1
H 2.2 -1.3 -2.8
H 2.7 -2.0 -0.7
H -2.5 1.5 1.4
H -2.5 0.6 -0.1
H -1.2 -0.6 1.6
H -0.1 0.8 1.8

Bond lengths, start to saddle to product (Å; atoms in order): N1-H9 1.01, 1.04, 3.71; C2-S3 1.83, 2.96, 5.08; S3-H9 3.06, 2.24, 1.34


C=C(C)C(Br)CS(C)=O → CC1=CC[S+](C)OC1.[Br-] (loss of bromide)

Reactant (Å):
C -0.7 -0.3 0.7
C -0.5 -0.6 -0.7
Br -2.3 -0.9 -1.5
S 0.8 -0.3 1.7
C 0.1 -0.7 3.2
O 1.3 1.1 1.8
C 0.2 0.4 -1.6
C 0.6 -0.0 -2.9
C 0.4 1.7 -1.1
H -1.3 -1.1 1.2
H -1.2 0.6 0.9
H -0.1 -1.6 -0.9
H -0.7 0.0 3.5
H 0.9 -0.6 4.0
H -0.3 -1.7 3.2
H -0.3 -0.4 -3.5
H 1.3 -0.9 -2.9
H 1.1 0.8 -3.5
H 0.1 2.0 -0.2
H 0.9 2.4 -1.8

Transition state (Å), 167 kJ/mol above it:
C -0.7 -0.9 0.6
C -0.4 -0.9 -0.8
Br -2.9 -1.1 -1.4
S 0.8 -0.4 1.5
C 0.1 0.1 3.1
O 1.3 0.9 0.9
C 0.2 0.2 -1.4
C 0.9 0.1 -2.7
C 0.3 1.3 -0.6
H -1.1 -1.8 1.0
H -1.4 -0.1 0.9
H -0.4 -1.9 -1.3
H -0.7 0.8 2.9
H 0.9 0.5 3.7
H -0.4 -0.8 3.5
H 0.1 0.3 -3.5
H 1.3 -0.9 -2.9
H 1.6 0.8 -2.9
H -0.5 1.6 -0.0
H 0.9 2.1 -0.9

Product (Å), at 61 kJ/mol:
C -0.3 -1.4 0.5
C 0.2 -1.2 -0.9
Br -3.0 0.8 0.5
S 0.7 -0.5 1.7
C -0.5 0.2 2.8
O 1.2 0.8 0.8
C 0.5 -0.0 -1.4
C 1.0 0.3 -2.8
C 0.4 1.1 -0.4
H -0.3 -2.4 0.8
H -1.3 -0.9 0.6
H 0.3 -2.1 -1.5
H -1.3 0.6 2.2
H -0.0 0.8 3.5
H -0.9 -0.7 3.3
H 0.3 0.9 -3.2
H 1.0 -0.6 -3.3
H 1.9 0.8 -2.8
H -0.6 1.4 -0.1
H 0.9 2.0 -0.8

Changing bonds at start, saddle and product (Å; atoms numbered as listed): C2-Br3 1.99, 2.58, 4.03; O6-C9 3.11, 1.79, 1.49